Computed reactions, easiest found (gas phase, no zero-point energy; reactants and products apart)

reactant: N#CC(=O)C1(O)OC=C1O
product: N#CC(=O)/C(O)=C(/O)C=O
barrier: 53 ± 3 kJ/mol
reaction energy: -140 ± 3 kJ/mol

reactant: N#CC(=O)C1(O)OC=C1O
product: N#CC(=O)C(=O)/C(O)=C\O
barrier: 187 ± 3 kJ/mol
reaction energy: -113 ± 3 kJ/mol

reactant: N#CC(=O)C1(O)OC=C1O
product: N#CC(=O)C(=O)C(O)C=O
barrier: 215 ± 3 kJ/mol
reaction energy: -100 ± 3 kJ/mol

reactant: N#CC(=O)C1(O)OC=C1O
product: N=C1C(=O)[C@]2(O)O[C@H]1C2=O
barrier: 216 ± 3 kJ/mol
reaction energy: -29 ± 3 kJ/mol

reactant: N#CC(=O)C1(O)OC=C1O
product: O=C=C=NC1OC(O)=C1O
barrier: 223 ± 3 kJ/mol
reaction energy: 183 ± 3 kJ/mol

---

reactant: CNCCC1=C=C(Cl)ONC1
product: C=N.CNCCC#CC(=O)Cl
barrier: 46 ± 3 kJ/mol
reaction energy: -160 ± 3 kJ/mol

reactant: CNCCC1=C=C(Cl)ONC1
product: C=NOC(Cl)C#CCCNC
barrier: 239 ± 3 kJ/mol
reaction energy: -51 ± 3 kJ/mol

reactant: CNCCC1=C=C(Cl)ONC1
product: CNCCC1=CC2(Cl)ON2C1
barrier: 342 ± 3 kJ/mol
reaction energy: -151 ± 3 kJ/mol

---

reactant: C[Si](C)(Cl)CC1CO1
product: C=CCO[Si](C)(C)Cl
barrier: 115 ± 3 kJ/mol
reaction energy: -145 ± 2 kJ/mol

reactant: C[Si](C)(Cl)CC1CO1
product: C[Si](C)(Cl)CCC=O
barrier: 234 ± 9 kJ/mol
reaction energy: -91 ± 2 kJ/mol

reactant: C[Si](C)(Cl)CC1CO1
product: C[Si](C)(Cl)/C=C\CO
barrier: 246 ± 2 kJ/mol
reaction energy: -31 ± 2 kJ/mol

reactant: C[Si](C)(Cl)CC1CO1
product: C[Si](C)(Cl)/C=C/CO
barrier: 251 ± 2 kJ/mol
reaction energy: -39 ± 2 kJ/mol

reactant: C[Si](C)(Cl)CC1CO1
product: C[Si](C)(Cl)OC1CC1
barrier: 259 ± 3 kJ/mol
reaction energy: -120 ± 2 kJ/mol

---

reactant: C=NC(=C=C(C)Cl)COC
product: COCC1=NC/C1=C(/C)Cl
barrier: 126 ± 3 kJ/mol
reaction energy: -59 ± 3 kJ/mol

reactant: C=NC(=C=C(C)Cl)COC
product: C=NC(Cl)(C#CC)COC
barrier: 150 ± 3 kJ/mol
reaction energy: 6 ± 3 kJ/mol

reactant: C=NC(=C=C(C)Cl)COC
product: C=N/C(C#CC)=C/OC.Cl
barrier: 191 ± 3 kJ/mol
reaction energy: 36 ± 3 kJ/mol

reactant: C=NC(=C=C(C)Cl)COC
product: C#N.COCC#CC(C)Cl
barrier: 201 ± 3 kJ/mol
reaction energy: 22 ± 3 kJ/mol

reactant: C=NC(=C=C(C)Cl)COC
product: C/N=C1/COC/C1=C(/C)Cl
barrier: 269 ± 9 kJ/mol
reaction energy: -133 ± 3 kJ/mol

reactant: C=NC(=C=C(C)Cl)COC
product: C=N/C(=C\C(=C)Cl)COC
barrier: 275 ± 3 kJ/mol
reaction energy: -47 ± 3 kJ/mol

---

reactant: C=C=C=C=NC(=C)N
product: C=C=CC#N.C=C=N
barrier: 172 ± 2 kJ/mol
reaction energy: -4 ± 2 kJ/mol

reactant: C=C=C=C=NC(=C)N
product: NC1=NC2=C=C2CC1
barrier: 214 ± 2 kJ/mol
reaction energy: 59 ± 2 kJ/mol

---

reactant: Oc1cc(S)ccn1
product: O=c1cc(S)cc[nH]1
barrier: 157 ± 2 kJ/mol
reaction energy: 1 ± 2 kJ/mol

reactant: Oc1cc(S)ccn1
product: OC1=CC(=S)CC=N1
barrier: 263 ± 2 kJ/mol
reaction energy: 98 ± 2 kJ/mol

reactant: Oc1cc(S)ccn1
product: O=C1CC(S)=CC=N1
barrier: 304 ± 2 kJ/mol
reaction energy: 95 ± 2 kJ/mol

reactant: Oc1cc(S)ccn1
product: OC1=NC=C=C(S)C1
barrier: 480 ± 2 kJ/mol
reaction energy: 291 ± 2 kJ/mol

---

reactant: CC1=CNC1(O)CP
product: C/C(C=N)=C(\O)CP
barrier: 103 ± 2 kJ/mol
reaction energy: -66 ± 2 kJ/mol

reactant: CC1=CNC1(O)CP
product: C/C(C=N)=C(/O)CP
barrier: 130 ± 2 kJ/mol
reaction energy: -107 ± 2 kJ/mol

reactant: CC1=CNC1(O)CP
product: C[C@H]1[C@H]2N[C@]1(O)CP2
barrier: 186 ± 9 kJ/mol
reaction energy: -74 ± 2 kJ/mol

reactant: CC1=CNC1(O)CP
product: C=P.CC1=C(O)NC1
barrier: 219 ± 2 kJ/mol
reaction energy: 117 ± 2 kJ/mol

reactant: CC1=CNC1(O)CP
product: CC(C=N)C(=O)CP
barrier: 222 ± 2 kJ/mol
reaction energy: -89 ± 2 kJ/mol

reactant: CC1=CNC1(O)CP
product: C/C=C/NC(=O)CP
barrier: 233 ± 2 kJ/mol
reaction energy: -137 ± 2 kJ/mol

---

reactant: CCC(=C(C)C)C(N)NC
product: CCC(C=N)=C(C)C.CN
barrier: 227 ± 3 kJ/mol
reaction energy: 43 ± 3 kJ/mol

reactant: CCC(=C(C)C)C(N)NC
product: CC[C@H]1[C@@H](N)NCC1(C)C
barrier: 429 ± 3 kJ/mol
reaction energy: -77 ± 3 kJ/mol

---

reactant: C=C(C)NCC(=O)O
product: CC(C)=[NH+]CC(=O)[O-]
barrier: 113 ± 2 kJ/mol
reaction energy: 74 ± 2 kJ/mol

reactant: C=C(C)NCC(=O)O
product: CC(C)=[NH+]/C=C(\[O-])O
barrier: 172 ± 2 kJ/mol
reaction energy: 47 ± 2 kJ/mol

reactant: C=C(C)NCC(=O)O
product: C=C1CC(O)(O)CN1
barrier: 215 ± 2 kJ/mol
reaction energy: 47 ± 2 kJ/mol

reactant: C=C(C)NCC(=O)O
product: CC1=NCC(O)(O)C1
barrier: 256 ± 2 kJ/mol
reaction energy: 10 ± 2 kJ/mol

reactant: C=C(C)NCC(=O)O
product: C=C(C)N1CC1(O)O
barrier: 276 ± 2 kJ/mol
reaction energy: 163 ± 2 kJ/mol

reactant: C=C(C)NCC(=O)O
product: CC(C)=NCC(=O)O
barrier: 277 ± 2 kJ/mol
reaction energy: -5 ± 2 kJ/mol

reactant: C=C(C)NCC(=O)O
product: C=C(C)NC=C(O)O
barrier: 324 ± 2 kJ/mol
reaction energy: 101 ± 2 kJ/mol

reactant: C=C(C)NCC(=O)O
product: C=C(C)NC.O=C=O
barrier: 326 ± 2 kJ/mol
reaction energy: -16 ± 2 kJ/mol

reactant: C=C(C)NCC(=O)O
product: CC1COC(=O)CN1
barrier: 335 ± 2 kJ/mol
reaction energy: 13 ± 2 kJ/mol

reactant: C=C(C)NCC(=O)O
product: C=C1COC(O)CN1
barrier: 390 ± 2 kJ/mol
reaction energy: 92 ± 2 kJ/mol

---

reactant: CC1=C(S)C(N)=C(O)C1
product: CC1C=C(O)C(N)=C1S
barrier: 136 ± 3 kJ/mol
reaction energy: -14 ± 3 kJ/mol

reactant: CC1=C(S)C(N)=C(O)C1
product: CC1CC(O)=C(N)C1=S
barrier: 196 ± 3 kJ/mol
reaction energy: -61 ± 3 kJ/mol

reactant: CC1=C(S)C(N)=C(O)C1
product: CC1=C(S)C(=N)C(O)C1
barrier: 241 ± 3 kJ/mol
reaction energy: -23 ± 3 kJ/mol

reactant: CC1=C(S)C(N)=C(O)C1
product: C=C1CC(O)C(N)=C1S
barrier: 298 ± 3 kJ/mol
reaction energy: -13 ± 3 kJ/mol

reactant: CC1=C(S)C(N)=C(O)C1
product: CC1CC(=O)C(N)=C1S
barrier: 329 ± 3 kJ/mol
reaction energy: -80 ± 3 kJ/mol

---

reactant: NC(N)=CCF.O=CC1CNO1
product: N=C(N)[C@H](CF)[C@@H](O)[C@@H]1CNO1
barrier: 5 ± 4 kJ/mol
reaction energy: -123 ± 4 kJ/mol

reactant: NC(N)=CCF.O=CC1CNO1
product: N=C(N)[C@H](CF)OC[C@@H]1CNO1
barrier: 187 ± 4 kJ/mol
reaction energy: -56 ± 4 kJ/mol

reactant: NC(N)=CCF.O=CC1CNO1
product: NC(N)[C@H](CF)N1C[C@H](C=O)O1
barrier: 341 ± 4 kJ/mol
reaction energy: -52 ± 4 kJ/mol

reactant: NC(N)=CCF.O=CC1CNO1
product: C=O.N/C(=C/CF)NC1CNO1
barrier: 352 ± 4 kJ/mol
reaction energy: 15 ± 4 kJ/mol

---

reactant: C[C@H]1C2=C(NCC2)[C@@H]1O
product: C/C=C1\CCN\C1=C/O
barrier: 113 ± 3 kJ/mol
reaction energy: -96 ± 3 kJ/mol

reactant: C[C@H]1C2=C(NCC2)[C@@H]1O
product: C[C@@H]1[C@@H](O)[C@@]12[C]NCC2
barrier: 170 ± 3 kJ/mol
reaction energy: 48 ± 3 kJ/mol

reactant: C[C@H]1C2=C(NCC2)[C@@H]1O
product: C/C=C1\CC[NH2+]\C1=C/[O-]
barrier: 241 ± 3 kJ/mol
reaction energy: -24 ± 3 kJ/mol

reactant: C[C@H]1C2=C(NCC2)[C@@H]1O
product: CCC1=C(C=O)NCC1
barrier: 309 ± 3 kJ/mol
reaction energy: -142 ± 3 kJ/mol